Loss of propene: 10 computed examples (gas phase, no zero-point energy; products apart; closed-shell steps only)

reaction energy in kcal/mol
C=CCP(C)N>>C=CC.C=PN  25.6 ± 0.4
CCCS/C=N/CC#N>>C=CC.N#CCNC=S  15.2 ± 0.6
CCCN(C)C#CCCl>>C=CC.CN=C=CCCl  5.7 ± 0.7
CCCC(C=O)(CC)NC>>C=CC.CC/C(=C/O)NC  26.4 ± 0.7
C=CCC(C)/N=C\CC>>C=C/N=C\CC.C=CC  23.0 ± 0.6
CC#CC(C)C(C)C>>C=CC.CC=C=CC  27.2 ± 0.3
CC(C)N(O)C(=O)O>>C=CC.ON=C(O)O  34.6 ± 0.6
CC(C)O[C@]1(C)C[C@@H]1F>>C=CC.C[C@@]1(O)C[C@@H]1F  17.3 ± 0.6
CCCC(=S)C(C)C>>C=CC.CCCC=S  28.9 ± 0.6
C=CCC(C)/N=C\CC>>C/C=C\N=C/C.C=CC  20.2 ± 0.6